Easiest reactions found, calculated (gas phase, electronic energies; reactants and products apart; ±0.8 kcal/mol)

Start: C=[N+](C)[O-].CC(=O)O/C=C/CCl

| product | barrier (kcal/mol) | reaction energy (kcal/mol) | kind |
|---|---|---|---|
| CC(=O)O[C@H]1ON(C)C[C@@H]1CCl | 17.8 | -38.0 | [3+2] cycloaddition |

Start: C=[N+](C)[O-].ClC/C=C\CCl

| product | barrier (kcal/mol) | reaction energy (kcal/mol) | kind |
|---|---|---|---|
| CN1C[C@H](CCl)[C@H](CCl)O1 | 8.9 | -32.6 | [3+2] cycloaddition |
| CN(CCl)OC/C=C\CCl | 42.5 | -14.3 |  |

Start: FB(F)F.FC(F)(F)O/C=C/CCl

| product | barrier (kcal/mol) | reaction energy (kcal/mol) | kind |
|---|---|---|---|
| FB(F)[C@H](CCl)[C@H](F)OC(F)(F)F | 31.6 | 13.0 |  |
| FB(F)[C@H](OC(F)(F)F)[C@H](F)CCl | 42.9 | 20.0 |  |
| F.FB(F)/C(=C\OC(F)(F)F)CCl | 54.2 | 28.8 |  |

Start: C#CC/C=C\CCl.C#N

| product | barrier (kcal/mol) | reaction energy (kcal/mol) | kind |
|---|---|---|---|
| C=NC=C=C/C=C\CCl | 42.3 | -7.5 | addition |
| C#CCC(/C=C\Cl)N=C | 47.3 | -4.3 | addition |